Isomers by computed energy, kcal/mol (electronic energies, gas phase; best shapes found; from a machine-learned potential, ±0.6 kcal/mol)

| isomer | energy |
|---|---|
| C=N/C(C)=C\C(O)Br | 0.0 |
| C=N[C@H](C)[C@H](Br)C=O | 0.2 |
| C=N[C@@H](C=O)[C@H](C)Br | 1.2 |
| C/C=N/CO/C=C/Br | 14.4 |

---

| isomer | energy |
|---|---|
| O=C=C(O)CC(=S)Br | 0.0 |
| O=C=C(O)/C=C(/S)Br | 2.2 |
| OC1=C(O)C1C(=S)Br | 29.5 |